Calculated relative energies of isomers, kcal/mol (gas phase, electronic energies; best shapes found; ±0.5 kcal/mol)

isomer,energy
CC1=C([SiH3])SCC1,0.0
C=C/C(C)=C(/[SiH3])S,18.5
CC1(C([SiH3])=S)CC1,26.0
CC1(C(=[SiH2])S)CC1,45.9